[R]CC(=O)F with formonitrile oxide ([3+2] cycloaddition): computed barriers for 7 substituents R (gas phase, no zero-point energy; relative to separate molecules; lowest routes found; ±0.7 kcal/mol)

R = methylsulfinyl: C#[N+][O-].CS(=O)CC(=O)F → CS(=O)CC1(F)OC=NO1

barrier, reaction energy (kcal/mol)
trifluoromethoxy: 18, -33
methylsulfinyl: 18, -30
4-(trifluoromethyl)phenyl: 18, -33
benzyl: 19, -31
H: 20, -31
cyclopropyl: 20, -31
dihydroxyboryl: 23, -30